O=C(O)CC1C=CCC1 with 10 partners: lowest calculated barriers found (electronic energies, gas phase; relative to separate molecules; closed-shell steps only; ±0.7 kcal/mol)

ozone: O=C(O)C[C@H]1CC[C@@H]2OOO[C@H]12, barrier 2 kcal/mol, ΔE -59 kcal/mol
phosphaethene: CPOC(=O)CC1C=CCC1, barrier 13 kcal/mol, ΔE -33 kcal/mol
hydrogen chloride: OC(O)(Cl)CC1C=CCC1, barrier 25 kcal/mol, ΔE 7 kcal/mol
nitric acid: O=C(O)C[C@H]1CC[C@@H]2ON(O)O[C@H]12, barrier 29 kcal/mol, ΔE -13 kcal/mol
pyridine: O=C(O)C[C@H]1CC[C@H]2[C@@H]1[C@H]1C=C[C@@H]2N=C1, barrier 32 kcal/mol, ΔE -6 kcal/mol
ethanol: CCOC(O)(O)CC1C=CCC1, barrier 37 kcal/mol, ΔE 1 kcal/mol
furan: O[C@]1(C[C@H]2C=CCC2)O[C@H]2C=C[C@@H]1O2, barrier 40 kcal/mol, ΔE 20 kcal/mol
silane: O[C@H](C[C@@H]1C=CCC1)O[SiH3], barrier 42 kcal/mol, ΔE -24 kcal/mol
dimethylamine: CN(C)[C@H]1CCC[C@@H]1CC(=O)O, barrier 53 kcal/mol, ΔE -19 kcal/mol
water: O=C(O)C[C@H]1CC[C@@H](O)C1, barrier 56 kcal/mol, ΔE -12 kcal/mol